Isomers, calculated energies in kcal/mol (gas phase, electronic energies; best shapes found; machine-learned potential)

| isomer | energy |
|---|---|
| CC#CC(F)(F)Cl | 0.0 |
| CC(Cl)=C=C(F)F | 5.8 ± 0.5 |
| CC(F)=C=C(F)Cl | 8.2 ± 0.5 |
| CC1=C(Cl)C1(F)F | 9.9 ± 0.5 |

| isomer | energy |
|---|---|
| CPOCCCS | 0.0 |
| CPCC(O)CS | 3.0 ± 0.5 |
| CPC(CO)CS | 8.0 ± 0.5 |

| isomer | energy |
|---|---|
| CC(=C=O)C(C[SiH3])N1CC1 | 0.0 |
| CC/N=C(\C#COC)C[SiH3] | 17.5 ± 0.7 |
| COC#CC(C[SiH3])N1CC1 | 41.2 ± 0.7 |
| CO[C][C@H]1[SiH2]C[C@@H]1N1CC1 | 49.1 ± 0.7 |

| isomer | energy |
|---|---|
| CC(=N)C(N)CNS | 0.0 |
| C[C@]1(NNS)C[C@H]1N | 35.7 ± 0.6 |
| C[C@]1([NH2+]N[S-])C[C@H]1N | 55.6 ± 0.6 |

| isomer | energy |
|---|---|
| SN1CCN=N1 | 0.0 |
| [N-]=[N+]=CCNS | 6.4 ± 0.4 |
| [S-][NH+]1CCN=N1 | 16.2 ± 0.4 |
| [S-]N1CCN=[NH+]1 | 22.2 ± 0.5 |

| isomer | energy |
|---|---|
| CC(=[NH2+])C(C#CCl)P([O-])Cl | 0.0 |
| C[C@]1(N)[C@H](C#CCl)OP1Cl | 14.9 ± 0.7 |
| C=C(N)P(Cl)OC=C=CCl | 17.0 ± 0.7 |
| CC1(N)C([C]Cl)=COP1Cl | 31.7 ± 2.1 |